Isomers, calculated energies in eV (gas phase, no zero-point energy; best shapes found; from a machine-learned potential, ±0.02 eV)

C=C(N)C(C)(C)Cl  0.00
CC(C)(Cl)CC=N  0.04
C/N=C/C(C)(C)Cl  0.21
CC(C)(Cl)C1CN1  0.69
C[C@@H](CCl)[C@@H]1CN1  0.85
[CH2-]/[NH+]=C/C(C)(C)Cl  1.63

C/C=C(O)/N=C1/C=NS1  0.00
CC1SNC=C=NC1=O  0.10
C/C=C(\O)N=C=CN=S  0.92